Calculated reaction energies (electronic energies, gas phase; relative to separate molecules; closed-shell steps only; machine-learned potential, ±0.8 kcal/mol)

{"reactant": "CSC(F)CCl.O=C1OCC1=S", "reactions_kcal_mol": [{"product": "O=C(CSC(F)CCl)C(=S)CO", "reaction_energy": -16.2}]}